Loss of formaldehyde, calculated barrier and reaction energy (gas phase, no zero-point energy; products apart; closed-shell steps only; from a machine-learned potential, ±0.6 kcal/mol)

barrier, reaction energy in kcal/mol
OCSC#CF → C=O.FC=C=S: 31.5, -1.2
CNC(C)(OC)C1=CON1 → C=O.CN/C(C)=C1\CON1: 45.4, 11.8
CC1(CN)ON1CO → C=O.CC1(CN)NO1: 47.7, 16.2
COCC(S)=C=O → C=C(S)C=O.C=O: 52.7, 5.2
CC(Br)/C=N/CCO → C=NCC(C)Br.C=O: 52.8, 23.9
C=C1OCOC1(C)C(C)=O → C=O.CC(=O)C1(C)CC1=O: 60.9, 37.7
C[C@@]1([C@@H](S)C=O)CNC1=S → C=O.CC1(C=S)CNC1=S: 68.9, 30.2
COC1(C[SiH3])CNC1=O → C=O.OC1=C(C[SiH3])CN1: 75.5, 42.4
CCC(C)(CO)SN → C=O.CCC(C)SN: 89.0, 19.7
CCP(CO)ON → C=O.CCPON: 89.4, 22.5
C[C@@H](Br)[C@](C)(CO)[C@@H](N)O → C=O.C[C@@H]([C@@H](N)O)[C@@H](C)Br: 91.7, 17.1
C[C@@H](CCO)[C@](C)(Br)C#N → C=O.CC(C)C(C)(Br)C#N: 95.5, 17.8